Computed activation energies (gas phase, no zero-point energy; relative to separate molecules; from a machine-learned potential, ±0.5 kcal/mol)

Reactant: C=CCC=O.CC(=O)O
Product: C=CCC(O)OC(C)=O
Barrier: 10 kcal/mol

Reactant: C=CCC=O.CC(=O)O
Product: C=C/C=C\OC(C)(O)O
Barrier: 35 kcal/mol

Reactant: C=CCC=O.CC(=O)O
Product: C=CCC(O)OC(=C)O
Barrier: 38 kcal/mol

Reactant: C=CCC=O.CC(=O)O
Product: C=C(O)OCCCC=O
Barrier: 51 kcal/mol

Reactant: C=CCC=O.CC(=O)O
Product: CC(=O)OCCCC=O
Barrier: 57 kcal/mol